[R]C#C with methoxide (addition): calculated barriers against R (gas phase, no zero-point energy; relative to the pair in contact; lowest routes found)

R = methyl: C#CC.C[O-] → [CH-]=C(C)OC

R,barrier / kJ/mol,reaction energy / kJ/mol
methylthio,28 ± 2,-50 ± 2
methoxy,28 ± 1,-70 ± 1
phenyl,49 ± 2,-35 ± 2
methylsulfinyl,5 ± 2,-103 ± 2
cyclopropyl,46 ± 1,-4 ± 1
methyl,44 ± 1,-12 ± 1